Calculated reaction path (gas phase, electronic energies; ±2 kJ/mol)

BrC1CS1.[CH2-]C#N → N#CCCC=S.[Br-]

Start (Å)
C -0.2 0.7 -1.2
S 0.6 2.3 -0.8
C 1.2 0.6 -1.1
Br 2.2 0.2 -2.7
H -0.8 0.3 -0.4
H -0.7 0.6 -2.2
H 1.7 0.1 -0.2
C -1.5 -1.0 1.7
C -0.1 -1.0 1.7
N 1.1 -1.0 1.6
H -1.9 -0.3 2.4
H -2.0 -1.9 1.5

Saddle point (Å), 21 kJ/mol above the start
C -0.5 1.0 -0.2
S 0.7 2.7 -0.6
C 1.0 0.9 -0.5
Br 1.5 -0.0 -2.1
H -0.8 1.1 0.8
H -1.2 0.9 -1.0
H 1.6 0.6 0.3
C -1.0 -1.4 0.3
C 0.1 -1.5 1.2
N 1.0 -1.4 1.9
H -2.0 -1.5 0.8
H -0.8 -2.0 -0.6

Product (Å), -267 kJ/mol from the start
C -0.7 0.4 -0.2
S 0.4 2.8 0.3
C 0.4 1.3 -0.4
Br 0.6 -1.3 -2.9
H -1.5 0.8 0.5
H -1.1 0.1 -1.2
H 1.1 1.0 -1.1
C -0.2 -1.0 0.4
C 0.3 -0.8 1.8
N 0.7 -0.7 2.9
H -1.0 -1.7 0.4
H 0.6 -1.3 -0.3

Changing bonds at start, saddle and product (Å; atoms numbered as listed): C1-S2 1.83, 2.05, 2.76; C3-Br4 1.94, 1.95, 3.66; C1-C8 3.51, 2.58, 1.54